Calculated reactions (gas phase, electronic energies; machine-learned potential)

C=CS/C(=N\C)C(C)O
  C=N[C@]1([C@@H](C)O)S[C@@H]1C   barrier 41.4 ± 0.7 kcal/mol
  C/C=[S+]\C([N-]C)=C(\C)O   barrier 53.5 ± 0.7 kcal/mol
  C/N=C1\S[C@H](C)O[C@@H]1C   barrier 54.4 ± 0.6 kcal/mol
  C=C.C=NC(=S)C(C)O   barrier 58.8 ± 2.1 kcal/mol